Computed reactions and their energies (gas phase, electronic energies; reactants and products apart; closed-shell steps only; from a machine-learned potential, ±1.5 kJ/mol)

Start: C=P.SCCl
- CPSCCl: energy change -169 kJ/mol
- PCSCCl: energy change -105 kJ/mol
- SCCPCl: energy change -191 kJ/mol
- C=PSCCl.[H][H]: energy change -18 kJ/mol


Start: C=P.ClCBr
- C=[PH](Br)CCl: energy change -78 kJ/mol
- ClPCCBr: energy change -203 kJ/mol
- C=PBr.CCl: energy change -112 kJ/mol
- C=PCl.CBr: energy change -114 kJ/mol


Start: C=P.FCCl
- FCCPCl: energy change -189 kJ/mol
- FCPCCl: energy change -104 kJ/mol


Start: C=P.OCCl
- CPOCCl: energy change -147 kJ/mol
- OCCPCl: energy change -173 kJ/mol
- OCPCCl: energy change -93 kJ/mol
- C=POCCl.[H][H]: energy change 7 kJ/mol


Start: C=P.ClCC1CCC1
- ClPCCC1CCC1: energy change -178 kJ/mol
- PC[C@H]1CC[C@H]1CCl: energy change -106 kJ/mol
- ClCPCC1CCC1: energy change -109 kJ/mol
- ClCC1CCCCP1: energy change -215 kJ/mol
- CP[C@@H]1C[C@H](CCl)C1: energy change -125 kJ/mol


Start: C#CCCl.C=P
- CPC=C=CCl: energy change -138 kJ/mol
- PCC=C=CCl: energy change -114 kJ/mol